NC(=O)CCCl with 7 partners: lowest calculated barriers found (gas phase, no zero-point energy; relative to separate molecules; ±0.6 kcal/mol)

methanol: COC(N)(O)CCCl, barrier 38.6 kcal/mol, ΔE 1.4 kcal/mol
acetic acid: CC(=O)OC(N)(O)CCCl, barrier 11.2 kcal/mol, ΔE 3.6 kcal/mol
hydrogen chloride: NC(O)(Cl)CCCl, barrier 15.5 kcal/mol, ΔE 5.6 kcal/mol
silane: NC(CCCl)O[SiH3], barrier 37.1 kcal/mol, ΔE -25.5 kcal/mol
hydrazoic acid: [N-]=[N+]=NC(N)(O)CCCl, barrier 21.6 kcal/mol, ΔE 3.2 kcal/mol
hydrogen sulfide: NC(O)(S)CCCl, barrier 33.2 kcal/mol, ΔE 7.5 kcal/mol
methanethiol: CSC(N)(O)CCCl, barrier 34.6 kcal/mol, ΔE 4.0 kcal/mol